[R]CC(=O)OC(C)=O with hydrogen chloride: calculated barriers for 7 substituents R (gas phase, electronic energies; reactants and products apart; lowest routes found; machine-learned potential, ±0.8 kcal/mol)

R = methoxy: COCC(=O)OC(C)=O.Cl → CC(=O)Cl.COCC(=O)O

| R | barrier (kcal/mol) | reaction energy (kcal/mol) |
|---|---|---|
| isopropenyl | 25.3 | -2.6 |
| aminomethyl | 25.8 | -2.9 |
| phenyl | 29.3 | -1.2 |
| 2-hydroxyethyl | 27.0 | -2.9 |
| H | 25.0 | -3.0 |
| acetamido | 23.2 | -3.3 |
| methoxy | 27.6 | -1.8 |